Calculated reactions and barriers (gas phase, electronic energies; reactants and products apart)

reactant: C=C(C)C1=C[CH2:1][N:2]1O
product: C=C(C)/C(C=[CH2:1])=[N:2]\O
bonds: broken C1-N2
barrier: 22.1 ± 0.6 kcal/mol
reaction energy: -18.2 ± 0.6 kcal/mol

reactant: C=C(C)C1=[CH:1]C[N:2]1[OH:3]
product: C=C(C)C1=[N:2]C[CH:1]1[OH:3]
bonds: broken N2-O3; formed C1-O3
barrier: 51.0 ± 0.6 kcal/mol
reaction energy: -39.1 ± 0.6 kcal/mol

reactant: CC(=[CH2:1])[C:2]1=CC[N:3]1[OH:4]
product: CC([CH3:1])=[C:2]=CC[N:3]=[O:4]
bonds: broken C2-N3, O4-H5; formed C1-H5
barrier: 51.6 ± 0.6 kcal/mol
reaction energy: 8.0 ± 0.6 kcal/mol

reactant: C=C(C)C1=C[CH2:1][N:2]1[OH:3]
product: C=C(C)C1=[N:2][CH:1]=C1.[OH2:3]
bonds: broken C1-H4, N2-O3; formed O3-H4
barrier: 52.8 ± 2.1 kcal/mol
reaction energy: 5.0 ± 0.6 kcal/mol

reactant: CC(=[O:3])[CH:4](Cl)Br.O=[C:1]=[C:2]=CCl
product: C/C([O:3][C:1](=O)/[CH:2]=C/Cl)=[C:4](\Cl)Br
bonds: broken C4-H5; formed C1-O3, C2-H5
barrier: 26.4 ± 0.8 kcal/mol
reaction energy: -36.9 ± 0.8 kcal/mol

reactant: ClC(Br)C([CH3:3])=[O:4].O=[C:1]=[C:2]=CCl
product: O=[C:1](/[CH:2]=C/Cl)[O:4]C(C(Cl)Br)=[CH2:3]
bonds: broken C3-H5; formed C1-O4, C2-H5
barrier: 27.3 ± 0.8 kcal/mol
reaction energy: -35.6 ± 0.8 kcal/mol

reactant: ClC(Br)C([CH3:3])=[O:4].O=C=[C:1]=[CH:2]Cl
product: O=C=[CH:1][C@@H:2](Cl)[O:4]C([C@H](Cl)Br)=[CH2:3]
bonds: broken C3-H5; formed C1-H5, C2-O4
barrier: 31.2 ± 0.8 kcal/mol
reaction energy: -17.0 ± 0.8 kcal/mol

reactant: CC(=[O:3])[CH:4](Cl)Br.O=C=[C:1]=[CH:2]Cl
product: C/C([O:3][CH:2](Cl)[CH:1]=C=O)=[C:4](\Cl)Br
bonds: broken C4-H5; formed C1-H5, C2-O3
barrier: 32.3 ± 0.8 kcal/mol
reaction energy: -16.6 ± 0.8 kcal/mol

reactant: ClC(Br)C([CH3:3])=[O:4].O=C=[C:1]=[CH:2]Cl
product: O=C=[C:1]([CH2:2]Cl)[O:4]C(C(Cl)Br)=[CH2:3]
bonds: broken C3-H5; formed C1-O4, C2-H5
barrier: 43.0 ± 0.8 kcal/mol
reaction energy: -6.1 ± 0.8 kcal/mol

reactant: COC1=N[C:1](C)(C)[S:2]1
product: COC(N=[C:1](C)C)=[S:2]
bonds: broken C1-S2
barrier: 20.9 ± 0.6 kcal/mol
reaction energy: -4.5 ± 0.6 kcal/mol

reactant: CO[C:1]1=[N:2][C:3](C)(C)[S:4]1
product: CO[C:1]#[N:2].C[C:3](C)=[S:4]
bonds: broken C1-S4, N2-C3
barrier: 64.5 ± 0.6 kcal/mol
reaction energy: 25.9 ± 0.6 kcal/mol

reactant: CC[C:1](SS)=[O:2].S=C1CO[BH:3]1
product: CC[CH:1](SS)[O:2][B:3]1OCC1=S
bonds: broken B3-H4; formed C1-H4, O2-B3
barrier: 11.3 ± 0.8 kcal/mol
reaction energy: -44.6 ± 0.8 kcal/mol

reactant: CC[C:1](=O)[S:2]S.S=C1CO[BH:3]1
product: CC[CH:1]=O.S=C1CO[B:3]1[S:2]S
bonds: broken C1-S2, B3-H4; formed C1-H4, S2-B3
barrier: 21.4 ± 0.8 kcal/mol
reaction energy: -13.1 ± 0.8 kcal/mol

reactant: B1OC[C:4]1=[S:3].C[CH2:1]C(SS)=[O:2]
product: C/[CH:1]=C(/SS)[O:2][C:4]1([SH:3])BOC1
bonds: broken C1-H5; formed O2-C4, H5-S3
barrier: 30.3 ± 0.8 kcal/mol
reaction energy: 0.5 ± 0.8 kcal/mol

reactant: CCC(=O)S[SH:1].S=[C:2]1CO[BH:3]1
product: CCC(=O)S[S:1][BH:3]OC[CH:2]=S
bonds: broken S1-H4, C2-B3; formed S1-B3, H4-C2
barrier: 32.4 ± 0.8 kcal/mol
reaction energy: -43.0 ± 0.8 kcal/mol

reactant: B1OC[C:4]1=[S:3].C[CH2:1]C(SS)=[O:2]
product: C/[CH:1]=C(\SS)[O:2][S:3][CH:4]1BOC1
bonds: broken C1-H5; formed O2-S3, H5-C4
barrier: 33.5 ± 0.8 kcal/mol
reaction energy: 8.0 ± 0.8 kcal/mol